Lowest calculated barriers found (gas phase, electronic energies; reactants and products apart; closed-shell steps only; from a machine-learned potential, ±0.7 kcal/mol)

**C1=C(N2OO2)C1.CC(=O)C1=CS1**
1. C/C([O-])=C1\C2[S+]1C1CC12N1OO1; barrier 0 kcal/mol, ΔE -46 kcal/mol  ([2+2] cycloaddition)

**CN[C@H](C)[C@@](C)(NO)OC**
1. CNC(C)/C(C)=N\O.CO; barrier 53 kcal/mol, ΔE 7 kcal/mol  (loss of methanol)
2. CN[C@H](C)[C@@](C)([NH2+][O-])OC; barrier 54 kcal/mol, ΔE 20 kcal/mol  ([1,2] hydrogen shift)

**CNCN1[SiH2]CCC1C**
1. C=NC.CC1CC[SiH2]N1; barrier 62 kcal/mol, ΔE 16 kcal/mol
2. C=[NH+][CH2-].CC1CC[SiH2]N1; barrier 73 kcal/mol, ΔE 47 kcal/mol